Computed reactions, easiest found (gas phase, no zero-point energy; relative to separate molecules; ±0.8 kcal/mol)

CC1=C2CC2N1.N#CC1C[SiH2]1

| product | barrier (kcal/mol) | reaction energy (kcal/mol) | kind |
|---|---|---|---|
| C[C@]12N[C@@H]3C[C@@]31[SiH2]C[C@@H]2C#N | -1.2 | -95.3 |  |
| CC1=C2C[C@H]2N1C(=N)[C@H]1C[SiH2]1 | 51.7 | -13.7 | addition |